Loss of nitrogen: 6 computed examples (electronic energies, gas phase; relative to separate molecules; closed-shell steps only; ±0.6 kcal/mol)

(barrier; kcal/mol)
N#CC#CC(=C=NN)N=N → N#CC#CC#CNN.N#N: 15.8
N#CC#CC(=C=NN)N=N → N#CC=C=C=C=NN.N#N: 16.1
C=C(Cl)C(=O)C(=O)N=N → C=C(Cl)C(O)=C=O.N#N: 16.8
CN=[N+]=[N-].[CH2-][S+](C)C → C=NC.CSC.N#N: 24.8
BC(C)(CC(C)=N)N=N → BC(C)CC(C)=N.N#N: 26.6
CCC(C)(CF)N=N → CCC(C)CF.N#N: 73.3